[R]c1ccccn1 with silane (addition): calculated barriers against R (gas phase, no zero-point energy; relative to separate molecules; closed-shell steps only; lowest routes found; ±0.03 eV)

R = ethyl: CCc1ccccn1.[SiH4] → CCC1=CCC=CN1[SiH3]

R,barrier / eV,reaction energy / eV
dihydroxyboryl,2.24,-0.31
difluoromethyl,2.29,-0.40
acetoxy,2.37,-0.41
H,2.30,-0.48
amino,2.33,-0.29
trifluoromethyl,2.29,-0.43
phenyl,2.23,-0.37
methoxy,2.44,-0.31
2-oxopropyl,2.28,-0.38
carbamoyl,2.30,-0.46
dimethylamino,2.28,-0.36
4-pyridyl,2.25,-0.34
hydroxymethyl,2.31,-0.43
methoxymethyl,2.25,-0.54
dimethylphosphino,2.23,-0.42
ethyl,2.32,-0.40
hydroxy,2.42,-0.21
propynyl,2.26,-0.55